Loss of formaldehyde: 10 computed examples (gas phase, no zero-point energy; products apart; closed-shell steps only)

barrier, reaction energy in kcal/mol
CON/C(C)=C/Br>>C=O.CC(=N)CBr  29 ± 1  -28 ± 1
CNC(=O)OOC>>C=O.CNC(=O)O  33 ± 1  -52 ± 1
COC1(C)C=C1C(C)(O)O>>C=O.CC1=CC1C(C)(O)O  44 ± 1  11 ± 1
CC(C)(C)OCO>>C=O.CC(C)(C)O  46 ± 1  15 ± 1
OCN1C=CNC=C1>>C1=CNCC=N1.C=O  48 ± 1  14 ± 1
CO[C@H](/N=C/N)[C@@H](O)CBr>>C=O.NC/N=C/C(O)CBr  54 ± 1  24 ± 1
CCCC(F)OCN>>C=O.CCCC(N)F  85 ± 1  16 ± 1
COC(C)(CN)CC=N>>C=O.CC(CN)CC=N  89 ± 2  12 ± 1
OC[C@]12C[C@H]1C2=S>>C=O.S=C1[C@@H]2C[C@H]12  94 ± 1  23 ± 1
CC(O)(CCO)ON>>C=O.CC(C)(O)ON  95 ± 1  20 ± 1